Calculated relative energies of isomers, kJ/mol (gas phase, no zero-point energy; best shapes found)

CC#C/C(C(C)=O)=C(/C)O ≈ CC=C=C(C(C)=O)C(C)=O < CC(=O)C(C(C)=O)C1=CC1 < C=CC1=C(C(C)=O)C1(C)O
0, 0, 106 ± 2, 116 ± 2

C=C1/C(=C/C=N)C(=O)C1Cl < C=C1/C(=C\C=N)C(=O)C1Cl < C#CC1=C(CN)C(Cl)C1=O < C=C(C#CC=N)C(Cl)C=O < C=C1C(=C=CN)C(=O)C1Cl < C=C1C(C=C=[NH2+])=C([O-])C1Cl < CC1=C(C2=CN2)C(=O)C1Cl
0, 6 ± 3, 69 ± 3, 71 ± 3, 72 ± 3, 134 ± 3, 200 ± 3

C=C1CNCCP1 < C=C1CNC(C)P1 < C=CP1CC1CN < C=C(CN)P1CC1 < C=CPC(=C)CN
0, 4 ± 2, 46 ± 2, 50 ± 2, 67 ± 2

C[C@@]1([C@@H](O)Br)CS1 < C[C@@]1([C@H](O)Br)CS1 < C=C(CS)C(O)Br
0, 10 ± 2, 37 ± 2

N=C1C=CC=CC1=O < NC1=CC=C=CC1=O < N=C1CC=C=CC1=O < NC1=CC=C=C=C1O < [NH2+]=C1C=C=CC=C1[O-] < C#C/C=C\C(N)=C=O < NC1C(=O)C=C2C=C21
0, 183 ± 9, 200 ± 9, 201 ± 9, 208 ± 9, 216 ± 9, 302 ± 9

CC#C[C@@H](CC)[C@H](F)C#N < CC#C[C@@H](CC)[C@@H]1N=C1F < C=C=C1[C@@H](/C=N\F)[C@H]1CC ≈ CC#CC(C=C=NF)CC
0, 160 ± 3, 286 ± 3, 286 ± 3